Partners for CC(=O)F: lowest computed barriers found (gas phase, electronic energies; relative to the pair in contact; products in contact; closed-shell steps only; ±0.5 kcal/mol)

| partner | products | barrier (kcal/mol) | reaction energy (kcal/mol) |
|---|---|---|---|
| methoxymethyl cation | CC#[O+].COCF | 13.4 | +7.5 |
| dihydrogen phosphate | C=C([O-])F.O=P(O)(O)O | 13.1 | +10.2 |
| nitrite | C=C([O-])F.O=NO | 19.5 | +17.1 |
| cyanide | CC([O-])(F)C#N | 6.4 | -2.1 |
| bromide | CBr.[C-]#[O+].[F-] | 61.5 | +50.7 |
| methanethiolate | CSC(C)([O-])F | 0.5 | -4.9 |
| azide ion | CC(=O)N=[N+]=[N-].[F-] | 17.7 | +14.5 |
| chloride | CC(=O)Cl.[F-] | 47.3 | +34.5 |